Calculated reactions (gas phase, electronic energies; relative to separate molecules; from a machine-learned potential, ±0.04 eV)

reactant: C=CN(C)C=C.CNC/N=C\Br
product: C=CN(C)[C@@H](C)[C@@H](Br)/N=C/NC
barrier: 1.42 eV

reactant: C=CN(C)C=C.CNC/N=C\Br
product: C=CN(C)[C@@H](C)[C@H](Br)/N=C/NC
barrier: 1.45 eV

reactant: C=CN(C)C=C.CNC/N=C\Br
product: C=CN(C)C(C)N(C)C/N=C\Br
barrier: 2.47 eV

reactant: C=CN(C)C=C.CNC/N=C\Br
product: C=CN(C)CCN(C)C/N=C\Br
barrier: 2.52 eV